Computed reactions and their energies (gas phase, no zero-point energy; relative to separate molecules; products apart, ions in contact; from a machine-learned potential, ±0.7 kcal/mol)

product, reaction energy (kcal/mol)

C=C(C)C=C=C(N)OC
CO/C(N)=C1/C=C(C)C1	-2
C=C(C)C=C=C=N.CO	23
CCC1O/C1=C(/C)O
CC/C=C(/O)C(C)=O	-36
CC1=C2CCSC2OCP1
C=O.CC(=P)C1=CSCC1	22
C=P/C(C)=C1/CCSC1O	6
CC(PC=O)C1=CSCC1	0
CC1PCOC=C1CC=S	16
C=CC1=C(C)PCOC1S	14
CCC/C(C)=C(\N)CSC
C=C(N)C(C)CCC.C=S	26
C=C(C)C(=N)CSC.CC	17
CCC1=C(C)N(C)C1
C=C(CC)/C(C)=N/C	-16
C=NC/C(=C/C)CC	-9
C=C(S)N(C)O.C=CO/C=N/C
C/N=C/OCCCC(=S)N(C)O	-45
C/N=C/C/C(S)=[N+](\C)[O-].CC=O	-20
CN(C)NC(C)(C)Cl
CC(C)=[NH+]N(C)C.[Cl-]	3
C=NC.CC(C)(N)Cl	-5
CCNC(O)/C(=C/CO)OC
CCN.CO/C(C=O)=C\CO	14
CC/N=C/C(=C/CO)OC.O	8